Calculated reaction energies (electronic energies, gas phase; reactants and products apart; closed-shell steps only)

Reactions of C/C(N=O)=C1\CSNC1C
→ C=C(/C(C)=N/[O-])C(C)[NH+]=S: energy change 23.7 ± 2.1 kcal/mol  (ring opening)

Reactions of CCOCC(C)(N)CC
→ C=C(CC)COCC.N: energy change 17.5 ± 0.6 kcal/mol  (loss of ammonia)
→ CCC(C)=N.CCOC: energy change 18.4 ± 0.6 kcal/mol
→ CC.CCOCC(C)=N: energy change 16.0 ± 0.6 kcal/mol  (loss of ethane)

Reactions of C=CC(C)/C(C)=N\N(C)P
→ C=C[C@H](C)[C@@H](C)/N=[N+](/C)[PH-]: energy change 7.0 ± 0.7 kcal/mol  ([1,4] hydrogen shift)
→ C=C1[N-][N+](C)(P)C(C)C1C: energy change 17.9 ± 0.7 kcal/mol
→ CC1=NN(C)PCCC1C: energy change -26.5 ± 0.7 kcal/mol

Reactions of C[C@@]12C[C@@H](C1)[C@H](CC=O)O2
→ C[C@@]1(O)C[C@H](/C=C/C=O)C1: energy change -2.2 ± 0.4 kcal/mol
→ CC1=C[C@H]([C@@H](O)CC=O)C1: energy change 5.4 ± 0.4 kcal/mol
→ CC1=C[C@@H]([C@@H](O)CC=O)C1: energy change 5.2 ± 0.4 kcal/mol

Reactions of C[Si](C)(C)Cl
→ C=[Si](C)C.Cl: energy change 80.8 ± 0.4 kcal/mol  (loss of hydrogen chloride)
→ C.C=[Si](C)Cl: energy change 56.5 ± 0.4 kcal/mol  (loss of methane)
→ C[SiH](C)CCl: energy change 45.0 ± 0.3 kcal/mol

Reactions of N/N=C1\OCCOC1=O
→ NN1CCOC(=O)C1=O: energy change -13.3 ± 0.6 kcal/mol  ([1,3] shift of a group)
→ N/N=C(/C=O)OCC=O: energy change 16.9 ± 0.6 kcal/mol
→ C=CO/C(=N\N)C(=O)O: energy change 5.6 ± 0.6 kcal/mol

Reactions of C=C(C)C(=O)Br.NC1=NCC1Cl
→ CC(C)(C(=O)Br)[C@]1(N)N=C[C@H]1Cl: energy change -13.0 ± 0.8 kcal/mol  (addition)
→ C=C(C[C@]1(N)NC[C@H]1Cl)C(=O)Br: energy change -11.6 ± 0.8 kcal/mol  (addition)
→ CC(C)(C(=O)Br)N1CC(Cl)=C1N: energy change -6.5 ± 0.8 kcal/mol  (addition)
→ C[C@H](C[C@]1(N)N=C[C@H]1Cl)C(=O)Br: energy change -15.8 ± 0.8 kcal/mol  (addition)
→ C=C(C)[C@H](Br)O[C@]1(N)N=C[C@@H]1Cl: energy change 9.3 ± 0.9 kcal/mol  (addition)

Reactions of CNC(C=O)(OC)[SiH2]C
→ C=O.CN/C(=C/O)[SiH2]C: energy change 14.9 ± 0.6 kcal/mol  (loss of formaldehyde)
→ C=N.CO/C(=C\O)[SiH2]C: energy change 19.2 ± 0.6 kcal/mol
→ CN/C(C=O)=[SiH]/C.CO: energy change 21.7 ± 0.6 kcal/mol  (loss of methanol)
→ C/N=C(\OC)[SiH2]C.[C-]#[O+].[H][H]: energy change 24.7 ± 0.7 kcal/mol

Reactions of COC[NH2+][BH2-]O
→ BNCOC.O: energy change 13.4 ± 0.4 kcal/mol  (loss of water)
→ COCNBO.[H][H]: energy change -9.2 ± 0.4 kcal/mol  (loss of hydrogen)
→ C=[NH+][BH2-]O.CO: energy change 18.3 ± 0.4 kcal/mol  (loss of methanol)
→ COC[NH2+]B[O-].[H][H]: energy change 21.1 ± 0.4 kcal/mol  (loss of hydrogen)

Reactions of C1N=NCOO1
→ C=O.C=O.N#N: energy change -83.9 ± 0.5 kcal/mol
→ OC1N=NCO1: energy change -68.8 ± 0.4 kcal/mol
→ C1=NN=COO1.[H][H]: energy change 24.8 ± 0.4 kcal/mol  (loss of hydrogen)

Reactions of C=C/C(C)=N/N.NC/C(Cl)=C\O
→ CC1=CC[C@H](O)[C@](Cl)(CN)N1N: energy change -34.5 ± 0.8 kcal/mol  ([4+2] cycloaddition)
→ CC1=CC[C@](Cl)(CN)[C@H](O)N1N: energy change -36.1 ± 0.8 kcal/mol  ([4+2] cycloaddition)
→ C/C(CCC(Cl)(C=O)CN)=N\N: energy change -28.4 ± 0.8 kcal/mol  (addition)
→ C=C[C@](C)(N=N)[C@@](Cl)(CN)CO: energy change -3.5 ± 0.8 kcal/mol  (addition)

Reactions of C=CC(=C)OC#CN
→ C=C1O[C][C@]2(N)C[C@H]12: energy change 2.2 ± 0.6 kcal/mol
→ C=C=CCC(N)=C=O: energy change -19.6 ± 0.6 kcal/mol  ([3,3] sigmatropic shift)
→ C=CC1=[O+][C-]=C(N)C1: energy change 12.5 ± 0.6 kcal/mol  (ring closure (ring of 5))
→ C#CC=C.NC=C=O: energy change 4.5 ± 0.6 kcal/mol
→ NC#COC1=CCC1: energy change 10.1 ± 0.6 kcal/mol  (ring closure (ring of 4))
→ C=CC1(C)OC1=C=N: energy change -1.5 ± 0.6 kcal/mol